Lowest calculated barriers found (electronic energies, gas phase; products in contact; from a machine-learned potential)

Reactant: CC(F)(C=O)N1CS1
Product: C/C(F)=N/CSC=O
Reaction energy: -124 ± 2 kJ/mol
Barrier: 169 ± 3 kJ/mol

Reactant: CC(F)(C=O)N1CS1
Product: CC1(F)C=[O+]CN1[S-]
Reaction energy: 100 ± 9 kJ/mol
Barrier: 199 ± 9 kJ/mol

Reactant: CC(F)(C=O)N1CS1
Product: C#[O+].C/C(F)=N\C[S-]
Reaction energy: 201 ± 9 kJ/mol
Barrier: 227 ± 9 kJ/mol